Computed activation energies (electronic energies, gas phase; closed-shell steps only)

Start: C=N[C@@H](C)[C@](C)(NN)OCC

| product | barrier (kcal/mol) | kind |
|---|---|---|
| C=NC(C)/C(C)=N/N.CCO | 57 ± 1 | loss of ethanol |
| C/C=N/CN.CCOC(C)=N | 64 ± 2 |  |
| C=C.C=N[C@@H](C)[C@@](C)(O)NN | 71 ± 1 | loss of ethylene |